Substituent effects on [R]C(O)C(O)C[SiH3], calculated (gas phase, electronic energies; products apart; closed-shell steps only; lowest routes found; from a machine-learned potential)

R = ethynyl: C#C[C@H](O)[C@@H](O)C[SiH3] → C#CC(O)C=O.C[SiH3]

R,barrier / kcal/mol,reaction energy / kcal/mol
4-cyanophenyl,85.0 ± 1.0,12.6 ± 1.0
chloromethyl,88.3 ± 0.6,14.5 ± 0.6
hydroxymethyl,82.7 ± 0.6,13.1 ± 0.6
ethynyl,87.2 ± 0.6,15.4 ± 0.6
cyclobutyl,85.0 ± 0.7,11.8 ± 0.7
hydroxy,89.7 ± 0.5,18.1 ± 0.5
H,84.0 ± 0.4,12.5 ± 0.4